Calculated reaction path (electronic energies, gas phase; ±0.6 kcal/mol)

CC/N=C/N(C)C#N → CCN(C#N)/C=N/C ([1,3] shift of a group)

Start (Å)
C 1.76 -2.18 0.76
C 0.33 -1.97 0.30
N -0.10 -0.62 0.62
C -0.45 0.11 -0.34
N -0.92 1.41 -0.15
C -1.02 2.34 -1.27
C -0.92 1.93 1.09
N -0.97 2.45 2.13
H 2.44 -1.52 0.23
H 2.08 -3.21 0.59
H 1.85 -1.96 1.83
H 0.24 -2.18 -0.77
H -0.33 -2.66 0.83
H -0.46 -0.19 -1.39
H -0.09 2.90 -1.41
H -1.83 3.03 -1.09
H -1.23 1.77 -2.17

Saddle point (Å), 43 kcal/mol above the start
C 1.61 -1.94 1.20
C 0.22 -1.77 0.60
N 0.02 -0.43 0.11
C -0.32 0.06 -1.06
N -0.86 1.22 -0.72
C -1.00 2.47 -1.42
C -0.57 0.87 0.80
N -0.74 1.32 1.89
H 2.37 -1.79 0.44
H 1.72 -2.94 1.61
H 1.76 -1.21 1.99
H 0.06 -2.47 -0.22
H -0.54 -1.96 1.36
H -0.18 -0.37 -2.05
H -0.10 3.07 -1.34
H -1.83 3.02 -0.97
H -1.23 2.28 -2.47

Product (Å), -1 kcal/mol from the start
C 1.49 -1.84 1.25
C 0.09 -1.58 0.71
N -0.20 -0.16 0.57
C -0.43 0.44 -0.66
N -0.68 1.67 -0.77
C -0.90 2.18 -2.11
C -0.25 0.58 1.69
N -0.28 1.14 2.71
H 2.24 -1.42 0.59
H 1.66 -2.91 1.35
H 1.60 -1.38 2.23
H -0.03 -2.02 -0.28
H -0.66 -2.03 1.36
H -0.36 -0.26 -1.49
H -0.19 2.98 -2.32
H -1.90 2.61 -2.17
H -0.81 1.41 -2.89

Bond lengths, start to saddle to product (Å; atoms in order): N5–C7 1.34, 1.58, 2.73; N3–C7 2.72, 1.58, 1.34